Computed reactions and barriers (gas phase, no zero-point energy; products apart, ions in contact; closed-shell steps only)

reactant: CC(=O)C(N[OH:2])=[C:1]=C=C=N
product: CC(=O)/C(=[NH+]/[O-:2])[CH:1]=C=C=N
bonds: broken O2-H3; formed C1-H3
barrier: 1.48 ± 0.03 eV
reaction energy: -0.56 ± 0.03 eV

reactant: CC(=O)C(=C=C=[C:1]=N)[NH:2][OH:3]
product: CC(=O)C(C#C[C:1](=N)[OH:3])=[NH:2]
bonds: broken N2-O3; formed C1-O3
barrier: 2.01 ± 0.03 eV
reaction energy: -2.53 ± 0.03 eV

reactant: CC(=O)C(=[C:1]=C=C=N)[NH:2]O
product: CC(=O)/C([CH:1]=C=C=N)=[N:2]\O
bonds: broken N2-H3; formed C1-H3
barrier: 2.40 ± 0.03 eV
reaction energy: -0.58 ± 0.03 eV

reactant: CC(=O)C(=C=[C:1]=[C:2]=[NH:3])NO
product: CC(=O)C(=C=[C:1]1[CH:2]=[N:3]1)NO
bonds: broken N3-H4; formed C1-N3, C2-H4
barrier: 2.73 ± 0.03 eV
reaction energy: +0.95 ± 0.03 eV

reactant: CC(=O)[C:1](=C=C=C=N)N[OH:2]
product: CC(=O)[CH:1](C#CC#[NH+])N[O-:2]
bonds: broken O2-H3; formed C1-H3
barrier: 3.11 ± 0.10 eV
reaction energy: +1.52 ± 0.09 eV

reactant: CCC(N)[CH2:1][CH2:2][Br:3]
product: CCC(N)[CH:1]=[CH2:2].[BrH:3]
bonds: broken C1-H4, C2-Br3; formed Br3-H4
barrier: 2.43 ± 0.02 eV
reaction energy: +0.92 ± 0.02 eV

reactant: CCC([NH2:1])[CH2:2][CH2:3][Br:4]
product: CCC([NH3+:1])[CH:2]=[CH2:3].[Br-:4]
bonds: broken C2-H5, C3-Br4; formed N1-H5
barrier: 3.10 ± 0.02 eV
reaction energy: +0.69 ± 0.02 eV

reactant: C[CH2:1][CH:2](CCBr)[NH2:3]
product: C/[CH:1]=[CH:2]/CCBr.[NH3:3]
bonds: broken C1-H4, C2-N3; formed N3-H4
barrier: 3.26 ± 0.02 eV
reaction energy: +0.64 ± 0.02 eV

reactant: CC[CH:1]([NH2:2])[CH2:3]CBr
product: BrC[CH3:3].CC[CH:1]=[NH:2]
bonds: broken C1-C3, N2-H4; formed C3-H4
barrier: 4.57 ± 0.02 eV
reaction energy: +0.76 ± 0.02 eV

reactant: BrCC[CH:3]([CH2:2][CH3:1])[NH2:4]
product: BrCC[CH:3]([CH3:1])[CH2:2][NH2:4]
bonds: broken C1-C2, C3-N4; formed C1-C3, C2-N4
barrier: 5.38 ± 0.03 eV
reaction energy: +0.08 ± 0.02 eV

reactant: Fc1ccc([C@H]2C[C@H]2/[CH:1]=C\[C@@H:2]2[CH2:3][O:4]2)cc1
product: Fc1ccc([C@H]2C[C@H]2[CH2:1]/C=[CH:2]\[CH:3]=[O:4])cc1
bonds: broken C2-O4, C3-H5; formed C1-H5
barrier: 2.29 ± 0.10 eV
reaction energy: -1.03 ± 0.05 eV

reactant: C=C(C[C@H](C)OC)[C@@H:1]([F:2])[PH2:3]
product: C=C(CC(C)OC)[CH:1]=[PH:3].[FH:2]
bonds: broken C1-F2, P3-H4; formed F2-H4
barrier: 2.35 ± 0.03 eV
reaction energy: +0.28 ± 0.03 eV

reactant: CO[C@@H](C)C[C:2]([C@@H](F)[PH2:3])=[CH2:1]
product: CO[C@@H](C)C[C@H:2]1[C@@H](F)[PH:3][CH2:1]1
bonds: broken P3-H4; formed C1-P3, C2-H4
barrier: 2.77 ± 0.09 eV
reaction energy: -0.22 ± 0.03 eV